Lowest calculated barriers found (gas phase, electronic energies; reactants and products apart; closed-shell steps only; machine-learned potential, ±4 kJ/mol)

**CCC(=N)CBr.Cn1[nH][nH]cco1**
- CC.Cn1[nH]n(C(=N)CBr)cco1: reaction energy -29 kJ/mol; barrier 358 kJ/mol
**CCSC1=CS1.CN1OOC1=S**
- CCSC1=C[S+]1ON(C)C(=O)[S-]: reaction energy -247 kJ/mol; barrier -4 kJ/mol